Reactions found by calculation (electronic energies, gas phase; relative to separate molecules; from a machine-learned potential, ±4 kJ/mol)

CC(=O)O[CH2:1]C=[CH2:2].CN(C)[CH:4]=[CH2:3]>>CC(=O)O/[CH:1]=C\[CH2:2][CH:4](N(C)C)[CH3:3]
broken C1–H5; formed C2–C4, H5–C3
ΔE -88 kJ/mol   Ea = 155 kJ/mol

C=CC[O:2][C:1](C)=O.CN(C)[CH:4]=[CH2:3]>>C=CC[O:2][CH2:3][CH:4](N(C)C)[C:1](C)=O
broken C1–O2; formed C1–C4, O2–C3
ΔE 12 kJ/mol   Ea = 289 kJ/mol